Computed reactions, easiest found (gas phase, no zero-point energy; reactants and products apart; closed-shell steps only; machine-learned potential, ±0.6 kcal/mol)

Start: N#C[C@@H]1S[C@@H]1F.PO[C@@]12C[C@@H]1N2
  N#CC([S-])C(F)[NH+]1C2CC21OP   activation energy 40 kcal/mol; ΔE -2 kcal/mol

Start: COCOC(/C=C/CC(C)=O)=[O+]/C
  C=[O+]/C(=C\CCC(C)=O)OCOC   activation energy 52 kcal/mol; ΔE 34 kcal/mol  ([1,5] hydrogen shift)

Start: COC(OC)OCN
  C=N.COC(O)OC   activation energy 50 kcal/mol; ΔE 17 kcal/mol
  COC=O.COCN   activation energy 80 kcal/mol; ΔE -1 kcal/mol
  COC.NCOC=O   activation energy 81 kcal/mol; ΔE -1 kcal/mol
  CNCOC(O)OC   activation energy 83 kcal/mol; ΔE -5 kcal/mol
  C.COC(=O)OCN   activation energy 98 kcal/mol; ΔE -26 kcal/mol  (loss of methane)
  COC(OC)OC=N.[H][H]   activation energy 105 kcal/mol; ΔE 26 kcal/mol  (loss of hydrogen)

Start: COC1=NCC1CF
  C=N/C(=C/CF)OC   activation energy 38 kcal/mol; ΔE 8 kcal/mol  (ring opening)
  C=N/C(=C\CF)OC   activation energy 39 kcal/mol; ΔE 4 kcal/mol  (ring opening)
  CN1CC(CF)C1=O   activation energy 59 kcal/mol; ΔE -24 kcal/mol  ([1,3] shift of a group)
  COC1=NCC(F)C1   activation energy 83 kcal/mol; ΔE -26 kcal/mol
  COC1=C(CF)CN1   activation energy 89 kcal/mol; ΔE 14 kcal/mol

Start: C/C(F)=C/C1=NNC1=O
  C/C(F)=C/C(=C=O)N=N   activation energy 21 kcal/mol; ΔE 6 kcal/mol  (ring opening)
  C/C(F)=C/C#N.N=C=O   activation energy 32 kcal/mol; ΔE -37 kcal/mol  (retro-[2+2] cycloaddition)
  C/C(F)=C/C1=C(O)N=N1   activation energy 73 kcal/mol; ΔE 27 kcal/mol  ([1,5] hydrogen shift)
  C=C(F)C=C=NNC=O   activation energy 76 kcal/mol; ΔE 8 kcal/mol

Start: CCP(Cl)ON
  C/C=P/ON.Cl   activation energy 56 kcal/mol; ΔE 41 kcal/mol  (loss of hydrogen chloride)
  C=C.NOPCl   activation energy 62 kcal/mol; ΔE 36 kcal/mol  (loss of ethylene)
  C/C=P\ON.Cl   activation energy 64 kcal/mol; ΔE 40 kcal/mol  (loss of hydrogen chloride)
  C/C=P\Cl.NO   activation energy 70 kcal/mol; ΔE 36 kcal/mol
  CC.ClP1NO1   activation energy 75 kcal/mol; ΔE 20 kcal/mol  (loss of ethane)
  CP(CCl)ON   activation energy 79 kcal/mol; ΔE 21 kcal/mol